Calculated reactions, lowest barriers found (electronic energies, gas phase; reactants and products apart; closed-shell steps only)

CSC1(F)CCCSC1

| product | reaction energy (kcal/mol) | barrier (kcal/mol) | kind |
|---|---|---|---|
| CSC1=CSCCC1.F | 11.8 ± 0.7 | 54.5 ± 0.6 | loss of hydrogen fluoride |
| CS.FC1=CCCSC1 | 24.9 ± 0.7 | 77.8 ± 2.1 | loss of methanethiol |
| CSC(C)(F)CCC=S | 17.7 ± 0.6 | 80.8 ± 2.1 |  |

C/N=C1/SCCC1Cl

| product | reaction energy (kcal/mol) | barrier (kcal/mol) | kind |
|---|---|---|---|
| C=NC1=CCCS1.Cl | 18.9 ± 0.6 | 55.8 ± 0.6 | loss of hydrogen chloride |

C=C(N)NCC(=S)CC

| product | reaction energy (kcal/mol) | barrier (kcal/mol) | kind |
|---|---|---|---|
| C=C(CC)SCC(=N)N | -11.4 ± 0.6 | 29.2 ± 0.7 | [3,3] sigmatropic shift |
| C=C([NH3+])[N-]CC(=S)CC | 40.4 ± 0.6 | 52.1 ± 0.6 | [1,3] hydrogen shift |
| C=C([NH-])[NH2+]CC(=S)CC | 37.9 ± 0.6 | 53.2 ± 0.7 | [1,3] hydrogen shift |
| CCC(=S)CNC(C)=N | -12.3 ± 0.6 | 54.8 ± 0.6 | [1,3] hydrogen shift |
| CCC(=S)C/N=C(/C)N | -11.9 ± 0.6 | 58.3 ± 0.7 | [1,3] hydrogen shift |

CCCC(C)(CN)CF

| product | reaction energy (kcal/mol) | barrier (kcal/mol) | kind |
|---|---|---|---|
| C=C(CN)CCC.CF | 25.6 ± 0.6 | 91.6 ± 0.6 | loss of fluoromethane |
| CC/C=C(/C)CN.CF | 24.9 ± 0.6 | 93.4 ± 2.1 | loss of fluoromethane |
| C=C(CF)CCC.CN | 25.0 ± 0.6 | 109.5 ± 0.6 | loss of methylamine |
| C=C(CN)CF.CCC | 23.3 ± 0.6 | 113.5 ± 0.6 |  |
| CCC[C@H](C)[C@H](N)CF | -0.6 ± 0.6 | 124.9 ± 0.6 |  |

CCC(S)(S)NC(C)=S

| product | reaction energy (kcal/mol) | barrier (kcal/mol) | kind |
|---|---|---|---|
| CC(=N)S.CCC(=S)S | 17.3 ± 0.6 | 28.8 ± 0.6 |  |
| CCC(S)(S)/N=C(\C)S | 11.5 ± 0.6 | 38.1 ± 0.7 | [1,3] hydrogen shift |
| CCC(=S)NC(C)=S.S | 7.8 ± 0.6 | 42.0 ± 0.7 | loss of hydrogen sulfide |
| CC/C(S)=N/C(C)=S.S | 15.6 ± 0.6 | 43.1 ± 0.6 | loss of hydrogen sulfide |
| CC/C(S)=N\C(C)=S.S | 17.1 ± 0.6 | 55.5 ± 2.1 | loss of hydrogen sulfide |

ClCC1=NC2=NC2CO1

| product | reaction energy (kcal/mol) | barrier (kcal/mol) | kind |
|---|---|---|---|
| C=CN=C=NC(=O)CCl | -33.3 ± 0.6 | 10.8 ± 0.7 |  |
| N#CC1COC(CCl)=N1 | -48.6 ± 0.6 | 47.2 ± 2.1 |  |
| [C-]#[N+]C1COC(CCl)=N1 | -28.5 ± 0.6 | 56.7 ± 0.8 |  |

NC1(O)N=C1[SiH3]

| product | reaction energy (kcal/mol) | barrier (kcal/mol) | kind |
|---|---|---|---|
| N=C([SiH3])C(N)=O | -43.8 ± 0.4 | 17.2 ± 0.4 |  |
| NC(=O)/N=C/[SiH3] | -39.4 ± 0.4 | 27.1 ± 0.4 |  |
| N/C(O)=N\[C][SiH3] | 15.0 ± 2.0 | 28.1 ± 0.4 | ring opening |

CCC(N)(Cl)C(C)=C=C=S

| product | reaction energy (kcal/mol) | barrier (kcal/mol) | kind |
|---|---|---|---|
| CCC(=N)C(C)=C=C=S.Cl | 12.9 ± 0.7 | 22.5 ± 0.7 | loss of hydrogen chloride |
| CC#CC=S.CCC(=N)Cl | 21.6 ± 0.7 | 57.6 ± 0.7 |  |
| CCC1(Cl)NC(S)=C=C1C | 19.1 ± 0.7 | 64.8 ± 0.7 |  |
| C/C=C(\N)Cl.CC#CC=S | 29.9 ± 0.7 | 67.2 ± 0.7 |  |

CC#CN(C)P.N=COC=O

| product | reaction energy (kcal/mol) | barrier (kcal/mol) | kind |
|---|---|---|---|
| CN=C=C(C)C(OP)OC=N | -22.7 ± 0.8 | 32.4 ± 0.8 |  |
| C=C=C(C(N)OC=O)N(C)P | -18.6 ± 0.8 | 34.9 ± 0.8 | addition |
| COC(OC=N)C(C)=C=NP | -17.6 ± 0.8 | 71.5 ± 0.8 |  |

CC1SNCC1=O

| product | reaction energy (kcal/mol) | barrier (kcal/mol) | kind |
|---|---|---|---|
| CC1SNC=C1O | 13.1 ± 0.5 | 75.5 ± 0.5 | [1,3] hydrogen shift |
| CC1=C(O)CNS1 | 11.2 ± 0.5 | 76.9 ± 0.5 | [1,3] hydrogen shift |
| C[C@H]1SN2C[C@@]12O | 35.7 ± 0.5 | 79.5 ± 0.5 |  |
| C[C@H]1SN2C[C@]12O | 36.1 ± 0.5 | 79.8 ± 0.5 |  |
| C[C-]1[S+]2NCC12O | 65.9 ± 0.5 | 83.7 ± 0.5 |  |

C#CN=C=O.C/N=N\C(F)=S

| product | reaction energy (kcal/mol) | barrier (kcal/mol) | kind |
|---|---|---|---|
| C=NN(/C=C/N=C=O)C(F)=S | -55.7 ± 0.8 | 35.2 ± 0.8 | addition |
| C#C/N=C(/O)N(N=C)C(F)=S | -18.5 ± 0.8 | 47.2 ± 0.8 | addition |

C/C(F)=C1/NO1.C=C(S)C(O)S

| product | reaction energy (kcal/mol) | barrier (kcal/mol) | kind |
|---|---|---|---|
| C[C@](F)(CC(=S)[C@H](O)S)[C@H]1NO1 | -43.7 ± 0.8 | 25.9 ± 0.8 | addition |